Addition, calculated (electronic energies, gas phase; relative to separate molecules; closed-shell steps only; machine-learned potential)

(barrier, reaction energy; eV)
CO.COc1ccc(C#N)cc1 → COC(=N)c1ccc(OC)cc1: 2.21 ± 0.04, -0.54 ± 0.04
C=CC(=C)OC.N#CCCl → CO/C(C)=C/CC(Cl)C#N: 1.86 ± 0.03, -1.11 ± 0.03
C=CC=C.N#Cc1ccncc1 → C=CC(=C)C1C=NC=CC1=C=N: 3.72 ± 0.04, 1.27 ± 0.04
N.N#Cc1ccc(F)cc1 → N#CC1=C[C@@H](N)[C@H](F)C=C1: 3.23 ± 0.03, 0.85 ± 0.03
CS.N#COc1ccccc1 → CSC(=N)Oc1ccccc1: 1.90 ± 0.03, -1.05 ± 0.03
C=CC(=C)C.N#CCCl → CC(C)=CCC(Cl)C#N: 1.91 ± 0.09, -1.09 ± 0.03
F.N#CC1CCC1 → N=C(F)C1CCC1: 1.93 ± 0.02, -0.15 ± 0.02
N.N#Cc1ccco1 → N=C(N)c1ccco1: 2.24 ± 0.02, -0.60 ± 0.02
C=CC(=C)C.N#CO → C=CC(C)(C)N=C=O: 0.60 ± 0.03, -1.74 ± 0.02
C#CC(=O)F.O/C=C(/O)CCl → C=C(C(=O)F)C(O)(C=O)CCl: 0.92 ± 0.03, -2.35 ± 0.03